Reactions found by calculation (gas phase, no zero-point energy; relative to separate molecules; products apart, ions in contact)

CB(O)C(=[CH2:3])[OH:4].N[C@@H:1]1[C@@H]2O[N:2]21 → CB(O)C([CH2:3][C@H:1](N)[C@@H]1O[NH:2]1)=[O:4] (two become one): broken C1–N2, O4–H5; formed C1–C3, N2–H5; Ea = 26.2 ± 0.8 kcal/mol, reaction energy -46.3 ± 0.8 kcal/mol

---

C1NP[C:2]1=[CH2:1].CPOC(=[CH2:3])[CH3:4] → CPOC([CH2:3][CH2:1][CH:2]1CNP1)=[CH2:4] (addition): broken C4–H5; formed C1–C3, C2–H5; Ea = 35.6 ± 0.8 kcal/mol, reaction energy -24.0 ± 0.8 kcal/mol

C1NP[C:2]1=[CH2:1].CPOC(=[CH2:3])[CH3:4] → CPOC([CH2:3][C:2]1([CH3:1])CNP1)=[CH2:4] (addition): broken C4–H5; formed C1–H5, C2–C3; Ea = 36.0 ± 0.8 kcal/mol, reaction energy -26.4 ± 0.8 kcal/mol

---

C(C1=[CH:2]OCCC1)=[S:1] → C1=C2CCCO[CH:2]2[S:1]1 (ring closure (ring of 4)): formed S1–C2; Ea = 27.9 ± 0.6 kcal/mol, reaction energy +18.3 ± 0.6 kcal/mol

S=CC1=C[O:1][CH2:2][CH2:3][CH2:4]1 → S=CC(C=[O:1])=[CH2:4].[CH2:2]=[CH2:3] (retro-[4+2] cycloaddition): broken O1–C2, C3–C4; Ea = 55.2 ± 0.6 kcal/mol, reaction energy +38.0 ± 0.6 kcal/mol

S=C[C:1]1=C[O:2][CH2:3][CH2:4]C1 → S=C[CH:1](C=[O:2])C[CH:4]=[CH2:3] (rearrangement): broken O2–C3, C4–H5; formed C1–H5; Ea = 69.8 ± 0.6 kcal/mol, reaction energy +18.9 ± 0.6 kcal/mol

S=CC1=[CH:1]O[CH2:2]CC1 → [S-]/C=C1/CC[CH:2]=[O+][CH2:1]1 (hydrogen shift): broken C2–H3; formed C1–H3; Ea = 83.3 ± 2.1 kcal/mol, reaction energy +56.8 ± 2.1 kcal/mol

C(C1=[CH:2]O[CH2:3]CC1)=[S:1] → C(=C1/CC[C@@H:3]2O[C@H:2]12)/[SH:1] (rearrangement): broken C3–H4; formed S1–H4, C2–C3; Ea = 91.8 ± 0.6 kcal/mol, reaction energy +15.7 ± 0.6 kcal/mol

---

O/C=C(O)/C(=C/C=[O:1])[OH:2] → O/C=C(\O)C(/C=C\[OH:1])=[O:2] ([1,5] hydrogen shift): broken O2–H3; formed O1–H3; Ea = 3.4 ± 0.4 kcal/mol, reaction energy -1.4 ± 0.4 kcal/mol

---

C/C=C1\C[C@@H](C)[NH:1][C@@H]1[SH:2] → C/C=C1\C[C@@H](C)[NH2+:1][C@@H]1[S-:2] ([1,3] hydrogen shift): broken S2–H3; formed N1–H3; Ea = 31.0 ± 0.6 kcal/mol, reaction energy +20.0 ± 0.6 kcal/mol

C/C=[C:1]1\C[C@@H](C)N[C@@H:2]1[SH:3] → C/C=[CH:1]/CC(C)N[CH:2]=[S:3] (rearrangement): broken C1–C2, S3–H4; formed C1–H4; Ea = 53.8 ± 2.1 kcal/mol, reaction energy +0.3 ± 0.6 kcal/mol

C/[CH:1]=C1/[C@@H](S)N[C@H:3]([CH3:4])[CH2:2]1 → C[CH2:1]C(C(S)N[CH:3]=[CH2:4])=[CH2:2] (rearrangement): broken C2–C3, C4–H5; formed C1–H5; Ea = 73.8 ± 0.7 kcal/mol, reaction energy +19.1 ± 0.6 kcal/mol

C/C=[C:1]1\C[C@@H](C)N[C@@H:2]1[SH:3] → C/C=[CH:1]\CC(C)N[CH:2]=[S:3] (rearrangement): broken C1–C2, S3–H4; formed C1–H4; Ea = 74.7 ± 0.6 kcal/mol, reaction energy +1.0 ± 0.6 kcal/mol

C[C@@H]1C/[C:2](=[CH:1]\C)[C@@H](S)[NH:3]1 → C[C@@H]1C[C@@:2]2([CH2:1]C)[C@@H](S)[N:3]12 (rearrangement): broken N3–H4; formed C1–H4, C2–N3; Ea = 93.1 ± 0.7 kcal/mol, reaction energy +29.6 ± 0.6 kcal/mol

---

CCOC(N)=[CH2:2].CS/C(=N/Cl)[SH:1] → CCOC(=[NH2+])[CH3:2].CS/C(=N/Cl)[S-:1] (hydrogen transfer between molecules): broken S1–H3; formed H3–C2; Ea = 5.7 ± 0.8 kcal/mol, reaction energy -14.7 ± 0.8 kcal/mol

CCOC(=[CH2:3])[NH2:4].CS/[C:1](S)=[N:2]/Cl → CCOC([CH2:3][C:1](S)(SC)[NH:2]Cl)=[NH:4] (addition): broken N4–H5; formed C1–C3, N2–H5; Ea = 32.9 ± 0.8 kcal/mol, reaction energy -17.1 ± 0.8 kcal/mol

C=C(OCC)[NH2:3].CS/[C:1](S)=[N:2]/Cl → C=C(OCC)[NH:3][C:1](S)(SC)[NH:2]Cl (addition): broken N3–H4; formed C1–N3, N2–H4; Ea = 54.9 ± 0.9 kcal/mol, reaction energy +1.9 ± 0.9 kcal/mol